Sigmatropic shift, calculated barrier and reaction energy (electronic energies, gas phase; closed-shell steps only; machine-learned potential)

barrier, reaction energy in eV
CC(=O)c1ccc(N[N+](=O)[O-])cc1 → CC(=O)C1=CC(ON=O)C(=N)C=C1: 2.19 ± 0.04, 0.64 ± 0.04
O=[N+]([O-])Oc1ccc(Cl)cc1 → O=NOC1C=C(Cl)C=CC1=O: 1.40 ± 0.09, -0.28 ± 0.03
O=[N+]([O-])Oc1ccc(CO)cc1 → O=NOC1C=C(CO)C=CC1=O: 1.38 ± 0.09, -0.35 ± 0.04
O=[N+]([O-])Nc1ccc(F)cc1 → N=C1C=CC(F)=CC1ON=O: 1.97 ± 0.03, 0.62 ± 0.03
N#Cc1ccc(N[N+](=O)[O-])cc1 → N#CC1=CC(ON=O)C(=N)C=C1: 2.13 ± 0.04, 0.66 ± 0.04